Calculated barriers (electronic energies, gas phase; relative to separate molecules; closed-shell steps only; machine-learned potential)

{
  "reactant": "CC1=C(O)S[SiH2]C(C)CC1",
  "reactions_kcal_mol": [
    {
      "product": "CC(=C=O)CCC(C)[SiH2]S",
      "barrier": 50,
      "error": 1
    },
    {
      "product": "C[C@H]1CC[C@@H](C)C(=O)S[SiH2]1",
      "barrier": 59,
      "error": 1,
      "type": "[1,3] hydrogen shift"
    },
    {
      "product": "C=C(C)[SiH2]SC(O)C(=C)C",
      "barrier": 64,
      "error": 1
    },
    {
      "product": "C/C(=C\\O)CCC(C)[SiH]=S",
      "barrier": 68,
      "error": 1
    },
    {
      "product": "C/C(=C\\CC(C)[SiH3])C(O)=S",
      "barrier": 72,
      "error": 1
    }
  ]
}

* * *

{
  "reactant": "CN(O)C[C@](C)(N)[C@@]12C[C@@H]1C2",
  "reactions_kcal_mol": [
    {
      "product": "CN(O)C[C@](C)(N)[C@H]1C=CC1",
      "barrier": 68,
      "error": 1
    },
    {
      "product": "CC(=N)[C@@]12C[C@@H]1C2.CN(C)O",
      "barrier": 102,
      "error": 1
    },
    {
      "product": "CC(C)(N)[C@@]12C[C@@H]1C2.CN=O",
      "barrier": 109,
      "error": 1
    }
  ]
}

* * *

{
  "reactant": "C=CC(C#CN)CC",
  "reactions_kcal_mol": [
    {
      "product": "CC[C@H]1C(=C=N)[C@@H]1C",
      "barrier": 48,
      "error": 1
    },
    {
      "product": "C/C=C\\C#CN.C=C",
      "barrier": 57,
      "error": 1,
      "type": "loss of ethylene"
    },
    {
      "product": "C=C/C(=C\\[C]N)CC",
      "barrier": 60,
      "error": 1,
      "type": "[1,2] hydrogen shift"
    },
    {
      "product": "CC[C@H]1C2=C(N)C[C@H]21",
      "barrier": 65,
      "error": 2
    },
    {
      "product": "C#C.CCC=C=CN",
      "barrier": 68,
      "error": 1,
      "type": "loss of acetylene"
    },
    {
      "product": "CCC1C=CC(N)=C1",
      "barrier": 74,
      "error": 1
    }
  ]
}

* * *

{
  "reactant": "CCC(C)C#CC(=S)Br",
  "reactions_kcal_mol": [
    {
      "product": "C=C.CC=C=CC(=S)Br",
      "barrier": 59,
      "error": 1,
      "type": "loss of ethylene"
    },
    {
      "product": "C[C@H]1C(=C=C(S)Br)[C@H]1C",
      "barrier": 70,
      "error": 2
    },
    {
      "product": "CCC1CC1=C=C(S)Br",
      "barrier": 70,
      "error": 1
    },
    {
      "product": "C[C@H]1C(C2=C(Br)S2)[C@@H]1C",
      "barrier": 75,
      "error": 1
    },
    {
      "product": "C[C@H]1[C@@H](C)[C@@H]1C1=C(Br)S1",
      "barrier": 76,
      "error": 1
    },
    {
      "product": "CC[C@H]1C[C@@H]1C1=C(Br)S1",
      "barrier": 79,
      "error": 1
    }
  ]
}

* * *

{
  "reactant": "C[C@H]1CSCN(N)[C@H]1C",
  "reactions_kcal_mol": [
    {
      "product": "C=[S+]C[C@H](C)[C@H](C)[N-]N",
      "barrier": 60,
      "error": 2,
      "type": "ring opening"
    },
    {
      "product": "C[C@H]1CSN(CN)[C@H]1C",
      "barrier": 74,
      "error": 2
    }
  ]
}

* * *

{
  "reactant": "O/C=C(\\S)CO.O=C1NC1S",
  "reactions_kcal_mol": [
    {
      "product": "NC(S)C(=O)S/C(=C\\O)CO",
      "barrier": 28,
      "error": 1
    }
  ]
}